Calculated reactions (gas phase, electronic energies; reactants and products apart; closed-shell steps only)

CC[CH2:1][NH:2][CH:3](C)C=[O:4] → C/[CH:3]=C/[OH:4].CC[CH:1]=[NH:2] (fragmentation): broken C1–H5, N2–C3; formed O4–H5; Ea = 54 ± 1 kcal/mol; ΔE 20 ± 1 kcal/mol

CCC[NH:1][CH:2](C)[CH:3]=O → CCC/[N:1]=[CH:2]/C.[H:4][H:5].[O+]#[C-:3] (fragmentation): broken N1–H4, C2–C3, C3–H5; formed H4–H5; Ea = 72 ± 1 kcal/mol; ΔE 28 ± 1 kcal/mol

CC(NC[CH2:1]C)[CH:2]=[O:3] → C[C@H]1NC[C@H:1](C)[C@@H:2]1[OH:3] (rearrangement): broken C1–H4; formed C1–C2, O3–H4; Ea = 77 ± 1 kcal/mol; ΔE -8 ± 1 kcal/mol

CCC[NH:1][CH:2](C)[CH:3]=O → CCC/[N:1]=[CH:2]\C.O=[CH2:3] (loss of formaldehyde): broken N1–H4, C2–C3; formed C3–H4; Ea = 89 ± 1 kcal/mol; ΔE 26 ± 1 kcal/mol

* * *

CS[C:2]#CC(OCN)[NH:1]C → CS[C:2]1=[C-]C(OCN)[NH+:1]1C (ring closure (ring of 4)): formed N1–C2; Ea = 50 ± 1 kcal/mol; ΔE 47 ± 1 kcal/mol

CN[CH:1](C#[C:2]SC)[O:3][CH2:4]N → CN[CH:1]=C=[CH:2]SC.N[CH:4]=[O:3] (fragmentation): broken C1–O3, C4–H5; formed C2–H5; Ea = 51 ± 1 kcal/mol; ΔE -13 ± 1 kcal/mol

CNC(C#CSC)[O:1][CH2:2][NH2:3] → CNC(C#CSC)[OH:1].[CH2:2]=[NH:3] (fragmentation): broken O1–C2, N3–H4; formed O1–H4; Ea = 55 ± 1 kcal/mol; ΔE 18 ± 1 kcal/mol

CNC(OC[NH2:2])[C:1]#CSC → CN[C@@H]1OC[NH:2][C@@H:1]1[C]SC (rearrangement): broken N2–H3; formed C1–N2, C1–H3; Ea = 64 ± 1 kcal/mol; ΔE 17 ± 1 kcal/mol

CNC(OC[NH2:3])[C:1]#[C:2]SC → CNC1OC[NH:3][C:2](SC)=[CH:1]1 (rearrangement): broken N3–H4; formed C1–H4, C2–N3; Ea = 85 ± 1 kcal/mol; ΔE -34 ± 1 kcal/mol

* * *

C([CH:3]1C[C:2]1=[CH2:1])#[N:4] → C(=[CH:3]C[C:2]#[CH:1])=[NH:4] (rearrangement): broken C1–H5, C2–C3; formed N4–H5; Ea = 60 ± 1 kcal/mol; ΔE 22 ± 1 kcal/mol

C=C1C[CH:1]1[C:2]#[N:3] → C=C1C[C:1]12[CH:2]=[N:3]2 (rearrangement): broken C1–H4; formed C1–N3, C2–H4; Ea = 89 ± 1 kcal/mol; ΔE 52 ± 1 kcal/mol

* * *

CC(C)C(=[O:1])[CH2:2]Cl → CC(C)/C([OH:1])=[CH:2]\Cl ([1,3] hydrogen shift): broken C2–H3; formed O1–H3; Ea = 65 ± 1 kcal/mol; ΔE 11 ± 1 kcal/mol

CC(C)[C:1](=[O:2])[CH2:3][Cl:4] → CC(C)[C:1]1([Cl:4])[O:2][CH2:3]1 (rearrangement): broken C3–Cl4; formed C1–Cl4, O2–C3; Ea = 69 ± 1 kcal/mol; ΔE 22 ± 1 kcal/mol

C[CH:1](C)C(CCl)=[O:2] → C[C:1](C)=C(CCl)[OH:2] ([1,3] hydrogen shift): broken C1–H3; formed O2–H3; Ea = 73 ± 1 kcal/mol; ΔE 8 ± 1 kcal/mol

C[CH:1](C)[C:2](=O)[CH2:3][Cl:4] → C[CH:1](C)[CH2:3][C:2](=O)[Cl:4] (rearrangement): broken C1–C2, C3–Cl4; formed C1–C3, C2–Cl4; Ea = 75 ± 1 kcal/mol; ΔE -9 ± 1 kcal/mol

C[CH:1]([CH3:2])[C:3](=O)CCl → C[CH:1]=[CH2:2].O=[CH:3]CCl (loss of propene): broken C1–C3, C2–H4; formed C3–H4; Ea = 84 ± 1 kcal/mol; ΔE 31 ± 1 kcal/mol

C[CH:1](C)[C:2](=O)[CH2:3]Cl → C[C:1](C)=[C:2]=O.Cl[CH3:3] (loss of chloromethane): broken C1–H4, C2–C3; formed C3–H4; Ea = 93 ± 1 kcal/mol; ΔE 28 ± 1 kcal/mol

* * *

CC(N)(/C(C[SH:2])=N/S)[C:1]#CO → C[C@]1(N)/C(=N/S)C[S:2][C@@H:1]1[C]O (rearrangement): broken S2–H3; formed C1–S2, C1–H3; Ea = 40 ± 2 kcal/mol; ΔE -1 ± 1 kcal/mol

CC(N)(/C(C[SH:2])=N/S)[C:1]#CO → C[C@]1(N)/C(=N/S)C[S:2][C@H:1]1[C]O (rearrangement): broken S2–H3; formed C1–S2, C1–H3; Ea = 42 ± 2 kcal/mol; ΔE -3 ± 1 kcal/mol

CC(N)(C#CO)/[C:1](C[SH:2])=N/S → C[C@@](N)(C#CO)[C@@H:1](C[S-:2])N=[SH+] ([1,3] hydrogen shift): broken S2–H3; formed C1–H3; Ea = 55 ± 2 kcal/mol; ΔE 47 ± 2 kcal/mol

* * *

CC(F)(Br)[C:4]#[CH:3].N#CC/[CH:2]=N/[CH3:1] → C[C@@](F)(Br)[C:4]([C@@H:2](CC#N)N=[CH2:1])=[CH2:3] (addition): broken C1–H5; formed C2–C4, H5–C3; Ea = 32 ± 1 kcal/mol; ΔE -40 ± 1 kcal/mol

C/N=C/[CH2:1]C#[N:2].CC(F)(Br)[C:4]#[CH:3] → C/N=C/[CH:1]=C=[N:2]/[CH:3]=[CH:4]/C(C)(F)Br (addition): broken C1–H5; formed N2–C3, H5–C4; Ea = 37 ± 1 kcal/mol; ΔE -18 ± 1 kcal/mol

* * *

CC/[CH:2]=[CH:3]\Cl.N1NC1[OH:1] → CC[CH2:2][CH:3](Cl)[O:1]C1NN1 (addition): broken O1–H4; formed O1–C3, H4–C2; Ea = 54 ± 1 kcal/mol; ΔE -19 ± 1 kcal/mol

CC/[CH:2]=[CH:3]\Cl.OC1N[NH:1]1 → CC[C@H:2]([N:1]1N[C@H]1O)[CH2:3]Cl (addition): broken N1–H4; formed N1–C2, H4–C3; Ea = 57 ± 1 kcal/mol; ΔE -22 ± 1 kcal/mol

CC/[CH:2]=[CH:3]\Cl.OC1N[NH:1]1 → CC[C@@H:2]([N:1]1N[C@H]1O)[CH2:3]Cl (addition): broken N1–H4; formed N1–C2, H4–C3; Ea = 76 ± 1 kcal/mol; ΔE -23 ± 1 kcal/mol

CC/[CH:3]=[CH:4]\Cl.N1N[CH:2]1[OH:1] → CC[C@H:3]([OH:1])[C@@H:4](Cl)[CH:2]1NN1 (two become one): broken O1–C2; formed O1–C3, C2–C4; Ea = 93 ± 1 kcal/mol; ΔE -23 ± 1 kcal/mol

* * *

C[C:1](C)=C(CF)[CH:2](O)[CH2:3][OH:4] → C[CH:1](C)/C(CF)=[CH:2]\O.[CH2:3]=[O:4] (loss of formaldehyde): broken C2–C3, O4–H5; formed C1–H5; Ea = 54 ± 1 kcal/mol; ΔE 21 ± 1 kcal/mol

CC(=C(C(O)CO)[CH2:2][F:3])[CH3:1] → CC(C(C(O)CO)=[CH2:2])=[CH2:1].[FH:3] (loss of hydrogen fluoride): broken C1–H4, C2–F3; formed F3–H4; Ea = 60 ± 1 kcal/mol; ΔE 9 ± 1 kcal/mol

C[C:1](C)=[C:2](CF)C(O)C[OH:3] → C[C:1]1(C)[C@@H:2](CF)[C@@H](O)C[O:3]1 (rearrangement): broken O3–H4; formed C1–O3, C2–H4; Ea = 64 ± 1 kcal/mol; ΔE -12 ± 1 kcal/mol

C[C:1](C)=[C:2](CF)C(O)C[OH:3] → C[CH:1](C)[C@@:2]1(CF)[C@@H](O)C[O:3]1 (rearrangement): broken O3–H4; formed C1–H4, C2–O3; Ea = 76 ± 1 kcal/mol; ΔE 9 ± 1 kcal/mol

CC(C)=C(CF)[CH:1]([OH:2])[CH2:3]O → CC(C)=C(CF)/[CH:1]=[CH:3]\O.[OH2:2] (loss of water): broken C1–O2, C3–H4; formed O2–H4; Ea = 77 ± 1 kcal/mol; ΔE 11 ± 1 kcal/mol